Easiest reactions found, calculated (gas phase, electronic energies; reactants and products apart; closed-shell steps only; from a machine-learned potential, ±0.7 kcal/mol)

reaction, barrier, reaction energy (kcal/mol)
C[Si@@H](O)C[C@]1(F)CCC=C1N>>C[SiH](O)/C=C1/CCC=C1N.F  47.6  11.7
C[Si@@H](O)C[C@]1(F)CCC=C1N>>C[Si@@H](O)C[C@]1(F)CCCC1=N  76.0  -1.5
C[Si@@H](O)C[C@]1(F)CCC=C1N>>C[Si@@H](O)C[C@H](F)CCC=C=N  109.8  27.8
CCCN/C(N)=C\O>>CCC[NH2+]/C([NH-])=C\O  51.7  37.4
C#CC(S)CC.Cl/C=C\CBr>>CCC(S)=C=CC(Cl)CCBr  33.4  -30.2
C#CC(S)CC.Cl/C=C\CBr>>CC[C@@H](S)/C=C/[C@@H](Cl)/C=C/Br  36.5  -36.5
C#CC(S)CC.Cl/C=C\CBr>>C=C([C@@H](Cl)/C=C/Br)[C@@H](S)CC  37.1  -37.4
C#CC(S)CC.Cl/C=C\CBr>>CC[C@@H](S)/C=C/[C@H](Cl)/C=C\Br  41.0  -37.8
C#CC(S)CC.Cl/C=C\CBr>>C#C[C@@H](CC)S[C@@H](Cl)CCBr  46.8  -24.8
C#CC(S)CC.Cl/C=C\CBr>>C#C[C@@H](CC)S[C@H](CCl)CBr  48.8  -24.3
C#CC(S)CC.Cl/C=C\CBr>>C#C[C@@H](CC)S[C@@H](CCl)CBr  63.6  -23.8
C=NOC/N=C/CO>>C=NC(CO)CN=O  40.8  11.3
C=NOC/N=C/CO>>C=NOCNC1CO1  52.9  14.8
C=NOC/N=C/CO>>C#N.OC/C=N/CO  60.2  -23.8
C=NOC/N=C/CO>>OCC1CNOC=N1  66.1  -13.9
C=NOC/N=C/CO>>C=N.O=C/N=C/CO  67.9  -16.5
C=NOC/N=C/CO>>C=NOCN/C=C/O  71.1  5.7
C/C(=C\N)N=O.C1=NCCN1>>C[C@@H](N=O)[C@@H](N)N1C=NCC1  44.3  -5.5
N#C[C@@H]1N[C@@H](O)S1>>N#CC([S-])/[NH+]=C/O  25.6  22.0
N#C[C@@H]1N[C@@H](O)S1>>N#CC(S)NC=O  29.9  -18.3
N#C[C@@H]1N[C@@H](O)S1>>N#CC(N)SC=O  42.0  -13.1
N#C[C@@H]1N[C@@H](O)S1>>N#CC1N=CS1.O  59.0  13.4